Easiest reactions found, calculated (gas phase, electronic energies; products apart; ±3 kJ/mol)

reactant: CCN1COC(C)=C(S)C1=N
product: CCN1CO[C@]2(C)S[C@@H]2C1=N
reaction energy: +14 kJ/mol
barrier: 194 kJ/mol

reactant: CCN1COC(C)=C(S)C1=N
product: C=C.CC1=C(S)C(N)=NCO1
reaction energy: +81 kJ/mol
barrier: 244 kJ/mol

reactant: CCN1COC(C)=C(S)C1=N
product: C=C.CC1=C(S)C(=N)NCO1
reaction energy: +97 kJ/mol
barrier: 353 kJ/mol

reactant: CCN1COC(C)=C(S)C1=N
product: CCN(C#N)CO/C(C)=C/S
reaction energy: +94 kJ/mol
barrier: 449 kJ/mol